[1,3] hydrogen shift: 6 computed examples (gas phase, electronic energies; closed-shell steps only; machine-learned potential, ±0.6 kcal/mol)

barrier, reaction energy in kcal/mol
CSSC(=C=O)C(O)S → CSS[C@@H](C#[O+])[C@H](O)[S-]: 44.0, 36.3
COP(=O)(CC(F)(F)F)OC → COP(O)(=CC(F)(F)F)OC: 59.3, 34.2
C=C(NC)C(Br)C(C)C → C/N=C(/C)C(Br)C(C)C: 61.3, -2.6
CCCOP(C)(=O)OC → C=P(O)(OC)OCCC: 64.9, 42.6
C/C(=C\O)OCF → CC(C=O)OCF: 68.4, -8.8
C=C(C(C)=O)C(S)Cl → C=C(O)C(=C)C(S)Cl: 70.9, 12.5